Lowest calculated barriers found (gas phase, no zero-point energy; products apart; closed-shell steps only)

Reactions of C[C@H](O)C[C@@H](C)[C@H](C)CC#N
1. C/C=C/[C@@H](C)[C@H](C)CC#N.O; energy change +54 ± 3 kJ/mol, barrier 294 ± 3 kJ/mol  (loss of water)
2. C.C[C@H](CC#N)[C@H](C)CC=O; energy change +50 ± 3 kJ/mol, barrier 376 ± 3 kJ/mol  (loss of methane)
3. C[C@H](O)C[C@@H](C)[C@H](C)C=C=N; energy change +113 ± 3 kJ/mol, barrier 392 ± 3 kJ/mol
4. C[C@H](O)C[C@H]1CC(=N)C[C@H]1C; energy change +4 ± 3 kJ/mol, barrier 421 ± 3 kJ/mol
5. C.C[C@H](/C=C/O)[C@H](C)CC#N; energy change +81 ± 3 kJ/mol, barrier 486 ± 3 kJ/mol  (loss of methane)


Reactions of C=C(C)C(CO)CCl
1. C=O.CC(C)=CCCl; energy change +77 ± 2 kJ/mol, barrier 183 ± 2 kJ/mol  (loss of formaldehyde)
2. C=C(C)C(=C)CO.Cl; energy change +64 ± 2 kJ/mol, barrier 245 ± 2 kJ/mol  (loss of hydrogen chloride)
3. C=C(C)CC(Cl)CO; energy change -10 ± 2 kJ/mol, barrier 254 ± 3 kJ/mol
4. CC1(C)OCC1CCl; energy change +16 ± 2 kJ/mol, barrier 275 ± 2 kJ/mol
5. C=C(C)C(=C)CCl.O; energy change +37 ± 2 kJ/mol, barrier 292 ± 2 kJ/mol  (loss of water)
6. C[C@H]1COC[C@H]1CCl; energy change -29 ± 2 kJ/mol, barrier 323 ± 2 kJ/mol
7. C=C(C)CCCl.C=O; energy change +81 ± 2 kJ/mol, barrier 403 ± 2 kJ/mol  (loss of formaldehyde)


Reactions of N=NC(N)(O)CC[SiH3]
1. N#N.[NH3+][C-](O)CC[SiH3]; energy change +70 ± 2 kJ/mol, barrier 146 ± 3 kJ/mol  (loss of nitrogen)
2. N.N=NC(=O)CC[SiH3]; energy change +50 ± 2 kJ/mol, barrier 163 ± 2 kJ/mol  (loss of ammonia)
3. N=N.NC(=O)CC[SiH3]; energy change +11 ± 2 kJ/mol, barrier 167 ± 2 kJ/mol
4. N=NC1(N)CC[SiH2]O1.[H][H]; energy change -37 ± 2 kJ/mol, barrier 182 ± 2 kJ/mol  (loss of hydrogen)
5. O.[N-]=NC(=[NH2+])CC[SiH3]; energy change +86 ± 2 kJ/mol, barrier 199 ± 2 kJ/mol  (loss of water)
6. N=NC(=N)CC[SiH3].O; energy change +69 ± 2 kJ/mol, barrier 278 ± 2 kJ/mol  (loss of water)


Reactions of O=CCC1(O)CO1
1. O=CCC(=O)CO; energy change -73 ± 1 kJ/mol, barrier 168 ± 1 kJ/mol
2. C=CO.O=C1CO1; energy change +101 ± 1 kJ/mol, barrier 177 ± 1 kJ/mol
3. C=C(O)COC=O; energy change -84 ± 1 kJ/mol, barrier 180 ± 1 kJ/mol
4. O=C/C=C(/O)CO; energy change -58 ± 1 kJ/mol, barrier 216 ± 1 kJ/mol
5. O=CCC(O)C=O; energy change -64 ± 1 kJ/mol, barrier 218 ± 1 kJ/mol
6. O=C/C=C(\O)CO; energy change -81 ± 1 kJ/mol, barrier 221 ± 1 kJ/mol
7. O[C@H]1C[C@@]2(CO2)O1; energy change +57 ± 1 kJ/mol, barrier 240 ± 1 kJ/mol
8. COC(=O)CC=O; energy change -113 ± 1 kJ/mol, barrier 273 ± 1 kJ/mol


Reactions of CNOCC(C)(O)S
1. CNOCC(C)=S.O; energy change +52 ± 2 kJ/mol, barrier 160 ± 2 kJ/mol  (loss of water)
2. CNOCC(C)=O.S; energy change +36 ± 2 kJ/mol, barrier 200 ± 2 kJ/mol  (loss of hydrogen sulfide)
3. C=N.CC(O)(S)CO; energy change -86 ± 2 kJ/mol, barrier 241 ± 2 kJ/mol
4. C=C(O)CONC.S; energy change +72 ± 2 kJ/mol, barrier 253 ± 2 kJ/mol  (loss of hydrogen sulfide)
5. CC(O)(S)C=O.CN; energy change -116 ± 2 kJ/mol, barrier 276 ± 2 kJ/mol  (loss of methylamine)
6. CNOCC(O)CS; energy change +9 ± 2 kJ/mol, barrier 360 ± 2 kJ/mol


Reactions of C/C(O)=C(\C)C(=O)C=N
1. CC(=O)/C(C)=C(\O)C=N; energy change -6 ± 3 kJ/mol, barrier 9 ± 3 kJ/mol  ([1,5] hydrogen shift)
2. C[C@H]1C(=O)C=N[C@@]1(C)O; energy change -31 ± 3 kJ/mol, barrier 381 ± 3 kJ/mol
3. C.CC(=C=O)C(=O)C=N; energy change +66 ± 3 kJ/mol, barrier 415 ± 3 kJ/mol  (loss of methane)


Reactions of C[BH-](/C(C)=C/P)[NH+]1O/C1=C(\C)P
1. C/C(=C\P)[B-]1(C)[NH2+]/C(=C(/C)P)O1; energy change -400 ± 4 kJ/mol, barrier 14 ± 4 kJ/mol


Reactions of CCCC(C)=C=C(N)C=O
1. CCC/C(C)=C1/C(=N)C1O; energy change +126 ± 3 kJ/mol, barrier 205 ± 3 kJ/mol
2. CCC/C(C)=C/C(=N)C=O; energy change -40 ± 3 kJ/mol, barrier 269 ± 3 kJ/mol  ([1,3] hydrogen shift)
3. CCC1C(C)=C1/C(N)=C\O; energy change +112 ± 3 kJ/mol, barrier 269 ± 3 kJ/mol